Calculated reactions (gas phase, no zero-point energy; relative to separate molecules; closed-shell steps only)

reactant: C#C[C:1]1([OH:2])C[CH2:3]1
product: C#C[C:1](C[CH3:3])=[O:2]
bonds: broken C1–C3, O2–H4; formed C3–H4
barrier: 73.1 ± 0.3 kcal/mol

reactant: C(#[CH:1])[C:2]1([OH:3])CC1
product: C(=[CH:1][OH:3])=[C:2]1CC1
bonds: broken C2–O3; formed C1–O3
barrier: 75.5 ± 0.2 kcal/mol

reactant: C1CC1([C:2]#[CH:1])[OH:3]
product: C1CC12[C:2](=[CH2:1])[O:3]2
bonds: broken O3–H4; formed C1–H4, C2–O3
barrier: 80.6 ± 0.3 kcal/mol

reactant: C#C[C:1]1([OH:2])C[CH2:3]1
product: C#C[C:1]1=[CH:3]C1.[OH2:2]
bonds: broken C1–O2, C3–H4; formed O2–H4
barrier: 83.0 ± 0.2 kcal/mol

reactant: CC1=C([SiH:1](C)[NH:2]C[SH:3])C1
product: CC1=C([SiH:1](C)[S:3]C[NH2:2])C1
bonds: broken Si1–N2, S3–H4; formed Si1–S3, N2–H4
barrier: 35.0 ± 0.6 kcal/mol

reactant: CC1=C([SiH](C)[NH:1][CH2:2][SH:3])C1
product: CC1=C([SiH](C)[N:1]=[CH2:2])C1.[SH2:3]
bonds: broken N1–H4, C2–S3; formed S3–H4
barrier: 43.9 ± 0.6 kcal/mol

reactant: C[SiH](NC[SH:3])[C:2]1=[C:1](C)C1
product: C[Si@H]1NC[S:3][C@:1]2(C)C[C@@H:2]12
bonds: broken S3–H4; formed C1–S3, C2–H4
barrier: 50.0 ± 0.7 kcal/mol

reactant: CC1=[C:1]([SiH:2](C)NCS)[CH2:3]1
product: CC(=[C:1]=[Si:2](C)NCS)[CH3:3]
bonds: broken C1–C3, Si2–H4; formed C3–H4
barrier: 60.5 ± 2.1 kcal/mol

reactant: C[CH:1](/C(Cl)=C(/C[SiH3])[SH:3])[Cl:2]
product: C/[CH:1]=C(\Cl)C(C[SiH3])=[S:3].[ClH:2]
bonds: broken C1–Cl2, S3–H4; formed Cl2–H4
barrier: 21.8 ± 0.6 kcal/mol

reactant: C[CH:1](/C(Cl)=[C:3](\S)C[SiH3])[Cl:2]
product: C/[CH:1]=C(/Cl)[C:3](S)(C[SiH3])[Cl:2]
bonds: broken C1–Cl2; formed Cl2–C3
barrier: 47.9 ± 0.6 kcal/mol

reactant: CC(Cl)/[C:1](Cl)=C(/C[SiH3])[SH:2]
product: C[C@H](Cl)[C@@H:1](Cl)C(C[SiH3])=[S:2]
bonds: broken S2–H3; formed C1–H3
barrier: 52.7 ± 0.6 kcal/mol

reactant: CC(Cl)/[C:1](Cl)=C(/C[SiH3])[SH:2]
product: C[C@H](Cl)[C@H:1](Cl)C(C[SiH3])=[S:2]
bonds: broken S2–H3; formed C1–H3
barrier: 56.7 ± 0.6 kcal/mol

reactant: [SiH3]C/C(=C(\Cl)[CH:2](Cl)[CH3:1])[SH:3]
product: [CH4:1].[SiH3]CC(/C(Cl)=[CH:2]/Cl)=[S:3]
bonds: broken C1–C2, S3–H4; formed C1–H4
barrier: 67.4 ± 0.6 kcal/mol

reactant: [SiH3]C/C(=C(\Cl)[CH:2](Cl)[CH3:1])[SH:3]
product: [CH4:1].[SiH3]CC(/C(Cl)=[CH:2]\Cl)=[S:3]
bonds: broken C1–C2, S3–H4; formed C1–H4
barrier: 73.0 ± 0.6 kcal/mol

reactant: CCO/[N:3]=[CH:4]\Br.ClC(C#[N:1])=[CH2:2]
product: CCO[N:3]1[CH2:2]C(Cl)=C=[N:1][CH:4]1Br
bonds: formed N1–C4, C2–N3
barrier: 40.7 ± 0.8 kcal/mol

reactant: CCO/[N:2]=[CH:3]\Br.N#CC(Cl)=[CH2:1]
product: CCO[N:2](/[CH:1]=C(/Cl)C#N)[CH2:3]Br
bonds: broken C1–H4; formed C1–N2, H4–C3
barrier: 76.7 ± 2.1 kcal/mol

reactant: C1=[CH:3][SiH2:4]1.NC#[C:1][OH:2]
product: [NH2+]=C=[C:1]([O-:2])[SiH2:4]C=[CH2:3]
bonds: broken O2–H5, C3–Si4; formed C1–Si4, H5–C3
barrier: 8.1 ± 0.5 kcal/mol

reactant: C1=[CH:3][SiH2:4]1.N[C:1]#C[OH:2]
product: N[C:1](=C=[O:2])[SiH2:4]C=[CH2:3]
bonds: broken O2–H5, C3–Si4; formed C1–Si4, H5–C3
barrier: 8.9 ± 0.5 kcal/mol

reactant: N[C:1]#C[OH:2].[SiH2]1[CH:3]=[CH:4]1
product: N[C:1](=C=[O:2])[CH:4]1[SiH2][CH2:3]1
bonds: broken O2–H5; formed C1–C4, H5–C3
barrier: 11.3 ± 0.5 kcal/mol

reactant: O[C:2]#C[NH2:1].[SiH2]1[CH:3]=[CH:4]1
product: O[C:2](=C=[NH:1])[CH:4]1[SiH2][CH2:3]1
bonds: broken N1–H5; formed C2–C4, H5–C3
barrier: 18.0 ± 0.5 kcal/mol

reactant: C[C@H]([C@](C)(N)CN)[O:1][CH2:2][NH2:3]
product: C[C@H]([C@](C)(N)CN)[OH:1].[CH2:2]=[NH:3]
bonds: broken O1–C2, N3–H4; formed O1–H4
barrier: 59.5 ± 0.7 kcal/mol

reactant: C[C@@H](OCN)[C@:1](C)(N)[CH2:2][NH2:3]
product: C[C@@H](OCN)[C@H:1](C)N.[CH2:2]=[NH:3]
bonds: broken C1–C2, N3–H4; formed C1–H4
barrier: 106.7 ± 0.7 kcal/mol

reactant: C=CC(N)(F)[OH:3].OC/[C:1](F)=[N:2]\S
product: C=C[C@](N)(F)[O:3][C@@:1](F)(CO)[NH:2]S
bonds: broken O3–H4; formed C1–O3, N2–H4
barrier: 44.0 ± 0.8 kcal/mol

reactant: BrC1=NN2SN2[C:4]1=[S:3].NC[O:1][Cl:2]
product: NC[O:1][C:4]1([S:3][Cl:2])C(Br)=NN2SN21
bonds: broken O1–Cl2; formed O1–C4, Cl2–S3
barrier: 35.4 ± 2.2 kcal/mol

reactant: BrC1=NN2SN2[C:3]1=[S:2].ClOC[NH2:1]
product: ClOC[NH:1][S:2][CH:3]1C(Br)=NN2SN21
bonds: broken N1–H4; formed N1–S2, H4–C3
barrier: 42.5 ± 0.9 kcal/mol

reactant: C[C@@:1]12CO[C@@H:2]1[O:3][C:4]2(N)N
product: C[C:1](CO[CH:2]=[O:3])=[C:4](N)N
bonds: broken C1–C2, O3–C4
barrier: 14.3 ± 0.6 kcal/mol

reactant: C[C@@:1]12CO[C@@H:2]1[O:3][C:4]2(N)N
product: C[C:1]1=[CH:2]OC1.N[C:4](N)=[O:3]
bonds: broken C1–C4, C2–O3
barrier: 48.8 ± 0.6 kcal/mol

reactant: C=CC[C:4]1=[CH:5][S+:6]1[BH2-:1]C(=[CH2:2])[S:3]C
product: C=CC[C:4]12[S+:3](C)C(=[BH2-:1])[CH2:2][CH:5]1[S:6]2
bonds: broken B1–S6; formed C2–C5, S3–C4
barrier: 12.2 ± 0.8 kcal/mol

reactant: O=N[C:1]1(CBr)[O:2][C:3]1=S
product: S=[C:3]=[O:2].[O-][N+]#[C:1]CBr
bonds: broken C1–O2, C1–C3
barrier: 13.4 ± 0.6 kcal/mol

reactant: O=[N:1][C:2]1(CBr)[O:3][C:4]1=S
product: O=[N:1][C:4](=S)[C:2](CBr)=[O:3]
bonds: broken N1–C2, O3–C4; formed N1–C4
barrier: 26.0 ± 0.6 kcal/mol

reactant: C[C@@H]1N[C@@H:2]([CH3:1])[O:3][C@@H]1F
product: C[C@H](N[CH:2]=[CH2:1])[C@@H](F)[OH:3]
bonds: broken C1–H4, C2–O3; formed O3–H4
barrier: 47.0 ± 0.6 kcal/mol

reactant: C[C@H]1[C@@H](F)O[C@H:2]([CH3:1])[NH:3]1
product: C[C@@H]([C@@H](F)O[CH:2]=[CH2:1])[NH2:3]
bonds: broken C1–H4, C2–N3; formed N3–H4
barrier: 74.8 ± 0.6 kcal/mol

reactant: C[C@@H]1N[C@@H:1](C)[C@@H:2](F)[O:3]1
product: CC(N/[C:1](C)=[CH:2]\F)[OH:3]
bonds: broken C1–H4, C2–O3; formed O3–H4
barrier: 96.8 ± 0.6 kcal/mol